Ring closure (ring of 5), calculated reaction energy and barrier (gas phase, electronic energies; closed-shell steps only; from a machine-learned potential)

reaction energy, barrier in kcal/mol
CC=C=NC(C)=C=NCC>>CC/N=C1/[C-](C)[N+]#CC1C  20.6 ± 2.2  38.9 ± 0.9
CSc1ccc(S(C)=O)s1>>CSC12C=C[C-](S1)[S+](C)O2  61.1 ± 0.7  65.0 ± 0.7
C=C=C(CC(C)N)NC=O>>C=C1[NH2+]C(C)C[C-]1NC=O  26.3 ± 0.7  31.4 ± 0.7
[CH2+]/C(=C\CO)C1CCC1>>C1=C(C2CCC2)C[OH+]C1  -16.0 ± 0.4  11.6 ± 0.4
CS(=O)c1cccs1>>C[S+]1OC2C=C[C-]1S2  60.6 ± 0.6  68.1 ± 0.6
CS(=O)(=O)c1ccc(C2CC2)s1>>CS1(=O)=C2C=CC(C3CC3)(O1)S2  75.3 ± 0.8  78.3 ± 0.8
CS(=O)(=O)c1ccc(C(F)(F)F)s1>>CS1(=O)=C2C=CC(C(F)(F)F)(O1)S2  77.0 ± 0.9  85.2 ± 0.9
CCC#C/N=N\C(Cl)CCN>>CCC#C[N-]N1[NH2+]CCC1Cl  44.2 ± 0.8  48.1 ± 0.8
CS(=O)c1ccc(C(F)(F)F)s1>>C[S+]1OC2(C(F)(F)F)C=C[C-]1S2  60.2 ± 0.8  69.5 ± 0.8
CS(=O)c1ccc(Br)s1>>C[S+]1OC2(Br)C=C[C-]1S2  59.5 ± 0.6  65.8 ± 0.7